Calculated reactions, lowest barriers found (gas phase, no zero-point energy; reactants and products apart)

# C=CC(F)(NCN)OC
  C=C/C(=N\CN)OC.F   barrier 31.1 ± 0.6 kcal/mol   ΔE = 8.1 ± 0.6 kcal/mol  (loss of hydrogen fluoride)
  C/C=C(\F)NCN.C=O   barrier 49.0 ± 0.6 kcal/mol   ΔE = 18.0 ± 0.6 kcal/mol  (loss of formaldehyde)
  C=CC(F)(N=C)OC.N   barrier 50.1 ± 0.6 kcal/mol   ΔE = 17.1 ± 0.6 kcal/mol  (loss of ammonia)
  CO[C@]1(F)NCN[C@H]1C   barrier 61.5 ± 0.6 kcal/mol   ΔE = -14.5 ± 0.6 kcal/mol
  C=C=C(F)NCN.CO   barrier 70.6 ± 0.6 kcal/mol   ΔE = 43.7 ± 0.6 kcal/mol  (loss of methanol)

# CC(=O)C(C)C.CC1=CNN1O
  CC(C)[C@](C)(O)[C@@]1(C)C=NN1O   barrier 33.1 ± 0.8 kcal/mol   ΔE = -21.2 ± 0.8 kcal/mol  (addition)
  CC1=CNN1OC(C)(O)C(C)C   barrier 33.7 ± 0.8 kcal/mol   ΔE = -13.2 ± 0.8 kcal/mol  (addition)
  CC1=CN(C(C)(O)C(C)C)N1O   barrier 38.5 ± 0.8 kcal/mol   ΔE = -11.8 ± 0.8 kcal/mol  (addition)
  CC(=O)N1C=C(C)N1O.CCC   barrier 80.1 ± 0.8 kcal/mol   ΔE = -7.0 ± 0.8 kcal/mol

# C=C=NC(=C=CBr)CC
  CCC#CC(Br)CC#N   barrier 22.9 ± 0.6 kcal/mol   ΔE = -30.7 ± 0.6 kcal/mol  ([3,3] sigmatropic shift)
  C=C1N=C(CC)/C1=C/Br   barrier 27.7 ± 0.7 kcal/mol   ΔE = -19.1 ± 0.7 kcal/mol  (ring closure (ring of 4))
  C#C/C(CC)=N\C(=C)Br   barrier 30.1 ± 0.6 kcal/mol   ΔE = -7.6 ± 0.6 kcal/mol  ([1,5] shift of a group)
  CC[C-]1[N+]#CC/C1=C/Br   barrier 35.3 ± 0.7 kcal/mol   ΔE = 24.0 ± 2.1 kcal/mol  (ring closure (ring of 5))
  C=C/N=C(\C#CBr)CC   barrier 42.9 ± 0.6 kcal/mol   ΔE = -4.7 ± 0.6 kcal/mol  ([1,5] hydrogen shift)
  CCC1(C#CBr)N=C1C   barrier 60.5 ± 0.6 kcal/mol   ΔE = 10.3 ± 0.6 kcal/mol

# C=C(S)CC(C)(C)C
  CC(=S)CC(C)(C)C   barrier 54.1 ± 0.6 kcal/mol   ΔE = -4.2 ± 0.6 kcal/mol  ([1,3] hydrogen shift)
  C=C(C)C.C=C(C)S   barrier 58.3 ± 0.6 kcal/mol   ΔE = 21.5 ± 0.6 kcal/mol
  C=C=S.CC(C)(C)C   barrier 78.2 ± 0.6 kcal/mol   ΔE = 22.5 ± 0.6 kcal/mol
  C.C=C1CC(C)(C)S1   barrier 79.6 ± 0.6 kcal/mol   ΔE = 14.2 ± 0.6 kcal/mol  (loss of methane)
  C=C=CC(C)(C)C.S   barrier 80.4 ± 0.6 kcal/mol   ΔE = 31.8 ± 0.6 kcal/mol  (loss of hydrogen sulfide)
  C#CCC(C)(C)C.S   barrier 83.2 ± 0.6 kcal/mol   ΔE = 31.8 ± 0.6 kcal/mol  (loss of hydrogen sulfide)
  CC1(C)CCC(S)C1   barrier 104.2 ± 0.6 kcal/mol   ΔE = -14.1 ± 0.6 kcal/mol
  C=CC(S)C(C)(C)C   barrier 105.9 ± 0.6 kcal/mol   ΔE = 1.8 ± 0.6 kcal/mol

# C[C@]12CN[C@H](NO1)C2=S
  CC1=C([S-])C([NH+]=O)NC1   barrier 31.2 ± 2.1 kcal/mol   ΔE = 19.1 ± 2.1 kcal/mol  (ring opening)
  C=[NH+]C1NOC(C)=C1[S-]   barrier 39.6 ± 2.1 kcal/mol   ΔE = 23.7 ± 0.6 kcal/mol  (ring opening)
  CC1(CNC=N)OC1=S   barrier 40.9 ± 2.1 kcal/mol   ΔE = -25.8 ± 0.7 kcal/mol
  CC1(C=S)CNC=NO1   barrier 56.0 ± 0.6 kcal/mol   ΔE = -9.8 ± 0.6 kcal/mol
  C[C@]12CN3[C@H](NO1)[C@@]32S   barrier 60.9 ± 0.7 kcal/mol   ΔE = 24.6 ± 0.6 kcal/mol

# CC(C)SC(O)(F)Cl
  CC(C)SC(=O)F.Cl   barrier 25.4 ± 0.6 kcal/mol   ΔE = -9.9 ± 0.6 kcal/mol  (loss of hydrogen chloride)
  CC(C)SC(=O)Cl.F   barrier 35.8 ± 0.6 kcal/mol   ΔE = -8.6 ± 0.6 kcal/mol  (loss of hydrogen fluoride)
  CC(C)S.O=C(F)Cl   barrier 41.8 ± 0.6 kcal/mol   ΔE = 3.5 ± 0.6 kcal/mol
  CC(C)C(O)(F)SCl   barrier 52.8 ± 0.6 kcal/mol   ΔE = -2.2 ± 0.6 kcal/mol
  C=CC.OC(F)(S)Cl   barrier 67.2 ± 0.6 kcal/mol   ΔE = 25.5 ± 0.6 kcal/mol  (loss of propene)
  CC(C)F.OC(=S)Cl   barrier 69.7 ± 0.6 kcal/mol   ΔE = 10.2 ± 0.6 kcal/mol